Easiest computed reactions found for c1ccc(C2CO2)nc1, by partner (gas phase, electronic energies; relative to separate molecules; products in contact; machine-learned potential)

- diazomethane → C1=C[C@@H]2N=NC[C@]2([C@@H]2CO2)N=C1 (barrier 24 ± 1 kcal/mol, reaction energy -5 ± 1 kcal/mol)
- vinyl alcohol → O[C@@H]1C[C@@H]2C=C[C@@]1([C@@H]1CO1)N=C2 (barrier 30 ± 1 kcal/mol, reaction energy -3 ± 1 kcal/mol)
- phosphaethene → C1=C[C@H]2CP[C@@H]1C([C@H]1CO1)=N2 (barrier 14 ± 1 kcal/mol, reaction energy -15 ± 1 kcal/mol)
- dimethylamine → C[NH2+]C.[O-]/C=C/c1ccccn1 (barrier 48 ± 2 kcal/mol, reaction energy -7 ± 1 kcal/mol)